Lowest calculated barriers found (gas phase, electronic energies; products apart; from a machine-learned potential, ±3 kJ/mol)

CN(C)N(S)C#N

| product | barrier (kJ/mol) | reaction energy (kJ/mol) |
|---|---|---|
| C[NH+](C)N([S-])C#N | 121 | 82 |
| C=NC.N=C=NS | 176 | 3 |
| CN(C)N([S-])C#[NH+] | 251 | 93 |

* * *

OCS[C@H]1[C@H]2CNC[C@@H]1C2

| product | barrier (kJ/mol) | reaction energy (kJ/mol) |
|---|---|---|
| C=O.S[C@H]1[C@H]2CNC[C@@H]1C2 | 220 | 81 |
| OC[C@H]1CNC[C@@H](C=S)C1 | 351 | -42 |
| C=NC[C@H]1CC[C@H]1SCO | 465 | 49 |